Lowest calculated barriers found (electronic energies, gas phase; reactants and products apart; from a machine-learned potential)

[N-]=[N+]=NCC1CC1

| product | barrier (kcal/mol) | reaction energy (kcal/mol) | kind |
|---|---|---|---|
| N#N.N=CC1CC1 | 43 ± 2 | -53 ± 1 | loss of nitrogen |
| C=NC1CC1.N#N | 44 ± 2 | -45 ± 1 | loss of nitrogen |
| C=C1CC1.[N-]=[N+]=N | 54 ± 1 | 30 ± 1 |  |
| C=CCCN=[N+]=[N-] | 56 ± 1 | -5 ± 1 |  |
| N=N/N=C/C1CC1 | 58 ± 1 | 8 ± 1 | [1,4] hydrogen shift |
| C=CC/N=N\N=C | 64 ± 1 | 16 ± 1 |  |

COc1ccc(CN=[N+]=[N-])cc1

| product | barrier (kcal/mol) | reaction energy (kcal/mol) | kind |
|---|---|---|---|
| C=Nc1ccc(OC)cc1.N#N | 40 ± 2 | -45 ± 1 | loss of nitrogen |
| COc1ccc(C=N)cc1.N#N | 40 ± 2 | -55 ± 1 | loss of nitrogen |
| COC1=C[C@@H]2N3N=NC[C@@]23C=C1 | 46 ± 1 | 35 ± 1 |  |
| COc1ccc(/C=N\N=N)cc1 | 63 ± 1 | 11 ± 1 | [1,4] hydrogen shift |

C=CC=C.CC(=O)OCN=[N+]=[N-]

| product | barrier (kcal/mol) | reaction energy (kcal/mol) | kind |
|---|---|---|---|
| C=CC1CN(COC(C)=O)N=N1 | 25 ± 1 | -24 ± 1 | [3+2] cycloaddition |
| CC1(OCN=[N+]=[N-])CC=CCO1 | 41 ± 1 | -8 ± 1 | [4+2] cycloaddition |
| CC(=O)OCN1CC=CC[N+]1=[N-] | 56 ± 2 | 3 ± 1 | [4+2] cycloaddition |
| C=CC1CN1/N=N\COC(C)=O | 57 ± 1 | 10 ± 1 | [2+1] cycloaddition |
| C=CC(CCOC(C)=O)N=[N+]=[N-] | 77 ± 1 | -22 ± 1 |  |

C=CC=C.[N-]=[N+]=NCCO

| product | barrier (kcal/mol) | reaction energy (kcal/mol) | kind |
|---|---|---|---|
| C=CC1CN=NN1CCO | 22 ± 1 | -26 ± 1 | [3+2] cycloaddition |
| C=CC1CN(CCO)N=N1 | 24 ± 1 | -25 ± 1 | [3+2] cycloaddition |
| C=CC1CN1/N=N/CCO | 31 ± 1 | 7 ± 1 | [2+1] cycloaddition |
| OCC/N=[N+]1/CC=CC[N-]1 | 38 ± 1 | -10 ± 1 | [4+2] cycloaddition |